Easiest reactions found, calculated (gas phase, no zero-point energy; reactants and products apart; closed-shell steps only; from a machine-learned potential)

From CCCC1(OC)[C@@H](C)[C@@H]1C
  C=C[C@H](C)[C@@H](CCC)OC   Ea = 72.3 ± 2.0 kcal/mol, ΔE = -2.1 ± 0.4 kcal/mol
  CCC/C(OC)=C(/C)CC   Ea = 72.5 ± 0.4 kcal/mol, ΔE = -6.8 ± 0.4 kcal/mol
  CCC=C1[C@@H](C)[C@@H]1C.CO   Ea = 76.4 ± 0.4 kcal/mol, ΔE = 26.3 ± 0.4 kcal/mol
From C[SiH2]/C(C)=C(/O)C(O)Cl
  C[SiH2]/C(C)=C(/O)C=O.Cl   Ea = 26.1 ± 0.7 kcal/mol, ΔE = 4.5 ± 0.6 kcal/mol
  C[SiH2]C(C)C(=O)C=O.Cl   Ea = 37.3 ± 0.7 kcal/mol, ΔE = 3.9 ± 0.6 kcal/mol
  CC1=C(O)[C@@H](Cl)O[Si@@H]1C.[H][H]   Ea = 37.4 ± 0.6 kcal/mol, ΔE = -15.4 ± 0.6 kcal/mol
  C[SiH2][C@@H](C)[C@@](O)(Cl)C=O   Ea = 45.3 ± 0.7 kcal/mol, ΔE = -5.2 ± 0.6 kcal/mol
  C[SiH2][C@@H](C)[C@](O)(Cl)C=O   Ea = 47.1 ± 0.7 kcal/mol, ΔE = -5.8 ± 0.6 kcal/mol
  C/[SiH]=C(C)\C(O)=C/O.Cl   Ea = 59.8 ± 0.6 kcal/mol, ΔE = 41.7 ± 0.6 kcal/mol
  C[SiH2][C@@H](C)C(=O)[C@@H](O)Cl   Ea = 62.8 ± 0.6 kcal/mol, ΔE = -10.1 ± 0.6 kcal/mol
From CCC/C(F)=C(\N=O)C(C)=S
  CC/C=C(F)\C(=N/O)C(C)=S   Ea = 17.8 ± 0.8 kcal/mol, ΔE = -12.6 ± 0.8 kcal/mol
  CCCC1(F)SC(C)=C1N=O   Ea = 25.3 ± 0.8 kcal/mol, ΔE = -3.4 ± 0.8 kcal/mol
  CC[C@@H]1ON=C(C(C)=S)[C@@H]1F   Ea = 47.3 ± 0.8 kcal/mol, ΔE = -28.9 ± 0.8 kcal/mol
  CC(=S)/C(=N/O)[C@@]1(F)C[C@H]1C   Ea = 52.4 ± 0.8 kcal/mol, ΔE = -4.2 ± 0.8 kcal/mol
From O=C1[C@@H](O)[C@@H]1S.S=C1OC1Br
  O[C@H]1C(S)=C1O[C@@]1(S)O[C@@H]1Br   Ea = 32.3 ± 0.8 kcal/mol, ΔE = -4.8 ± 0.8 kcal/mol